Calculated relative energies of isomers, kcal/mol (electronic energies, gas phase; best shapes found; machine-learned potential, ±0.6 kcal/mol)

CC[C@@H](O)[C@@H](C)C(=N)O  0
CCC(O)/C(C)=C(/N)O  7
CC[C@@H]1O[C@@]1(C)[C@H](N)O  23
CCC(O)/C(C)=C(/[NH-])[OH2+]  66

---

CC(=O)NN/C=N\O  0
CC(=O)NN/C=N/O  0
C/C(O)=N\N/C=N\O  12
C=C(O)NN/C=N/O  24
C[C@@]1(O)NN[C@@H]1N=O  42

---

O=C1C=NCO1  0
O=C/C=N\C=O  24
O=C=CN1CO1  84

---

C/N=C(\Cl)C(C)C(C)=O  0
CN/C(Cl)=C(/C)C(C)=O  0
C/N=C(Cl)/C(C)=C(\C)O  9
C=C1O[C@@](Cl)(NC)[C@H]1C  24
C=N[C@@]1(Cl)[C@@H](C)[C@@]1(C)O  26